Computed reactions and their energies (electronic energies, gas phase; relative to separate molecules; products apart, ions in contact)

# CC1(CN)CCCN1F
  C=N.CC1=NCCC1.F   reaction energy -14.7 ± 0.6 kcal/mol
  CC1(CN)CCC=N1.F   reaction energy -37.6 ± 0.6 kcal/mol  (loss of hydrogen fluoride)
  C#[N+]C(C)(CC)CN.[F-]   reaction energy 31.6 ± 0.6 kcal/mol  (loss of fluoride)
  C=C(CN)CCCNF   reaction energy 18.6 ± 0.6 kcal/mol
  C=N.CC1CCCN1F   reaction energy 23.6 ± 0.6 kcal/mol


# C[C@H]1CP[C@@]1(N)O
  CC(CP)C(N)=O   reaction energy -21.8 ± 0.5 kcal/mol
  CC1CPC1=O.N   reaction energy 6.7 ± 0.5 kcal/mol  (loss of ammonia)
  CC1CP=C1N.O   reaction energy 6.9 ± 0.5 kcal/mol  (loss of water)
  CC1CPC1=N.O   reaction energy 11.4 ± 0.5 kcal/mol  (loss of water)


# CC1C=CPS1.O=c1[nH]c(Br)no1
  C[C@H]1SP=C[C@@H]1N1OC(=O)N[C@H]1Br   reaction energy -11.8 ± 0.9 kcal/mol  (addition)
  C[C@H]1SPC[C@@H]1Oc1nc(Br)no1   reaction energy -10.1 ± 0.9 kcal/mol  (addition)
  C[C@H]1SP=C[C@@H]1[C@]1(O)NC(Br)=NO1   reaction energy -4.1 ± 0.9 kcal/mol  (addition)
  C[C@H]1SPC[C@@H]1n1oc(=O)nc1Br   reaction energy -13.6 ± 0.9 kcal/mol  (addition)
  C[C@H]1SPC[C@@H]1n1c(Br)noc1=O   reaction energy -23.2 ± 0.9 kcal/mol  (addition)
  C[C@H]1C[C@H](n2c(Br)noc2=O)PS1   reaction energy -20.6 ± 0.9 kcal/mol  (addition)
  C[C@H]1C=CP(O[C@H]2NC(Br)=NO2)S1   reaction energy -9.2 ± 0.9 kcal/mol  (addition)


# CBC(C)=C=C(F)OC
  C=[BH-]/C(C)=C/C(F)=[O+]/C   reaction energy 11.2 ± 0.6 kcal/mol  ([1,4] hydrogen shift)
  C=[O+]/C(F)=C/C(C)=[BH-]\C   reaction energy 21.7 ± 2.1 kcal/mol  ([1,4] hydrogen shift)
  C=O.CBC(C)C#CF   reaction energy 33.4 ± 0.6 kcal/mol  (loss of formaldehyde)


# CC(N=N)ON.OC1COP1
  C[C@H](ON)N(N)P1OC[C@@H]1O   reaction energy -32.7 ± 0.8 kcal/mol  (addition)


# BOCP(C)CCCl
  CP1COBC1CCl.[H][H]   reaction energy 5.7 ± 0.6 kcal/mol  (loss of hydrogen)
  [BH3-]/[O+]=C/P(C)CCCl   reaction energy 40.1 ± 0.6 kcal/mol  ([1,3] hydrogen shift)


# N=C=C(/C=C1\BO1)CO
  N#C/C(=C\C1BO1)CO   reaction energy -30.2 ± 0.6 kcal/mol  ([1,5] hydrogen shift)
  N=C=C(C#CBO)CO   reaction energy -28.5 ± 0.6 kcal/mol
  B=O.N=C=C1C=COC1   reaction energy -28.7 ± 0.6 kcal/mol
  OCC1(/C=C2\BO2)C=N1   reaction energy 16.2 ± 0.7 kcal/mol


# CC(=C=C=C(N)F)CN
  CC(C#CC(=N)F)CN   reaction energy -14.6 ± 0.6 kcal/mol  ([1,5] hydrogen shift)
  CC(=C=CC(=N)F)CN   reaction energy -19.1 ± 0.6 kcal/mol  ([1,3] hydrogen shift)
  CC(=C=C=C=N)CN.F   reaction energy 16.0 ± 0.6 kcal/mol  (loss of hydrogen fluoride)


# C#C/C(C)=C/S.c1ccccc1
  C#C[C@](C)(C=S)[C@H]1C=CC=CC1   reaction energy 16.2 ± 0.9 kcal/mol  (addition)


# OC12NOC=C1CO2
  O=c1[nH]occ1CO   reaction energy -51.6 ± 0.6 kcal/mol
  O=C[C@]12CO[C@@]1(O)N2   reaction energy -33.8 ± 0.6 kcal/mol  ([1,3] shift of a group)
  NO/C=C1/COC1=O   reaction energy -27.0 ± 0.6 kcal/mol
  C1=C2COC2=NO1.O   reaction energy 2.3 ± 0.6 kcal/mol  (loss of water)


# NCON=C=C(F)F
  N#CC(F)F.NC=O   reaction energy -72.0 ± 0.6 kcal/mol
  C=N.O=NC=C(F)F   reaction energy 9.0 ± 0.6 kcal/mol


# C#CF.N/C(O)=C\N=O
  NC1(O)C=NOC=C1F   reaction energy -62.7 ± 0.6 kcal/mol  ([4+2] cycloaddition)
  NC(=O)C(/C=C/F)N=O   reaction energy -63.0 ± 0.6 kcal/mol  (addition)